[R]C(=O)C1CO1: calculated barriers against R (gas phase, electronic energies; closed-shell steps only; lowest routes found; from a machine-learned potential)

R = 2-thienyl: O=C(c1cccs1)C1CO1 → O=CCC(=O)c1cccs1

| R | barrier (kcal/mol) | reaction energy (kcal/mol) |
|---|---|---|
| aminomethyl | 56 ± 2 | -22 ± 1 |
| mercapto | 58 ± 2 | -21 ± 1 |
| propargyl | 57 ± 2 | -23 ± 1 |
| cyclobutyl | 58 ± 2 | -22 ± 1 |
| difluoromethyl | 54 ± 2 | -24 ± 1 |
| cyanomethyl | 59 ± 2 | -23 ± 1 |
| dimethylamino | 61 ± 2 | -24 ± 1 |
| acetyl | 53 ± 2 | -25 ± 1 |
| acetoxy | 56 ± 2 | -24 ± 1 |
| silyl | 55 ± 2 | -21 ± 1 |
| benzyl | 57 ± 2 | -23 ± 1 |
| methyl | 56 ± 2 | -22 ± 1 |
| bromo | 55 ± 2 | -23 ± 1 |
| methylthio | 56 ± 2 | -22 ± 1 |
| allyl | 56 ± 2 | -22 ± 1 |
| chloromethyl | 56 ± 2 | -24 ± 1 |
| methylsulfonyl | 54 ± 2 | -24 ± 1 |
| hydroxy | 56 ± 2 | -23 ± 1 |
| methoxycarbonyl | 54 ± 2 | -23 ± 1 |
| hydroxymethyl | 58 ± 2 | -22 ± 1 |
| 4-aminophenyl | 53 ± 2 | -25 ± 1 |
| 2-thienyl | 54 ± 2 | -24 ± 1 |
| 4-methylphenyl | 53 ± 2 | -25 ± 1 |
| cyclopropyl | 56 ± 2 | -21 ± 1 |
| trifluoromethyl | 55 ± 2 | -23 ± 1 |